[1,6] hydrogen shift, calculated barrier (gas phase, no zero-point energy; closed-shell steps only; machine-learned potential)

(barrier; kJ/mol)
CCC1=CCC=C=N1 | CCC1=N[C]CC=C1 | 215 ± 9
CC(N=O)SC#CO | CC(N[O-])[S+]=C=C=O | 134 ± 9
C=NSC#CC | C=C=[C-]/[S+]=N\C | 270 ± 2
CCC1=CCC=C=N1 | CCC1=N[C]C=CC1 | 208 ± 2
C[B-]1(/[O+]=C2\C[SiH2]2)COC1=S | C[B-]1(OC2=C[SiH2]2)COC1=[SH+] | 63 ± 3
CN=C=C=C(C)N(C)N | CNC#C[C-](C)[N+](C)=N | 209 ± 3